Computed activation energies (gas phase, no zero-point energy; relative to separate molecules; closed-shell steps only)

Reactions of C#CN(C)C#C.NC(O)(O)PO

| product | barrier (kcal/mol) |
|---|---|
| C#CN(C)C(=C)OC(N)(O)PO | 38.8 ± 0.8 |

---

Reactions of C[C@@]12C[C@]1(S)CN[C@@H]2S

| product | barrier (kcal/mol) |
|---|---|
| C[C@@]12C[C@]1(S)C[NH2+][C@@H]2[S-] | 30.0 ± 0.6 |
| CC1(C)C(=S)CNC1S | 58.8 ± 0.7 |

---

Reactions of O=NC1(CCl)CC1

| product | barrier (kcal/mol) |
|---|---|
| C=C1CC1.O=NCl | 53.3 ± 0.5 |
| O=NC1(Cl)CCC1 | 68.0 ± 0.5 |

---

Reactions of CC(C)(C#CC#CN)CF

| product | barrier (kcal/mol) |
|---|---|
| CC(C)(C#CC=C=N)CF | 72.3 ± 0.7 |
| C.C/C(C#CC#CN)=C\F | 82.1 ± 2.1 |
| CC1(CF)CC1=C=C=CN | 83.6 ± 0.7 |